Computed barriers and reaction energies (gas phase, no zero-point energy; from a machine-learned potential, ±5 kJ/mol)

O=C(C[O:1]S(=O)(=O)[OH:2])OCCc1ccccc1>>O=C(C[OH+:1]S(=O)([O-])=[O:2])OCCc1ccccc1
broken O2–H3; formed O1–H3
barrier 170 kJ/mol, ΔE = 64 kJ/mol